Calculated reaction energies (gas phase, no zero-point energy; reactants and products apart; ±2 kJ/mol)

Reactant: CSC(=O)CC#N.Cl
Product: CSC(O)(Cl)CC#N
Reaction energy: 10 kJ/mol

Reactant: CSC(=O)CC#N.Cl
Product: CS.N#CCC(=O)Cl
Reaction energy: 42 kJ/mol

Reactant: CSC(=O)CC#N.Cl
Product: CSC(=O)CC(=N)Cl
Reaction energy: -21 kJ/mol